Loss of water: 6 computed examples (gas phase, no zero-point energy; products apart; closed-shell steps only)

(barrier, reaction energy; kcal/mol)
- NOC(O)(O)CCC/C=C\O → NOC(=O)CCC/C=C\O.O: 40.5 ± 0.8, -0.1 ± 0.8
- C=C(S)C(O)P → C=C(S)C=P.O: 51.4 ± 0.4, 6.5 ± 0.4
- CC(O)CC(=O)Br → C/C=C/C(=O)Br.O: 54.3 ± 0.5, 11.4 ± 0.5
- CCC#CNC(C)O → C=CNC#CCC.O: 64.2 ± 0.6, 16.4 ± 0.6
- C[C@@H](O)[C@@]1(C)C=CNC1 → C=CC1(C)C=CNC1.O: 72.2 ± 0.7, 16.7 ± 0.6
- CCCC(F)NO → CC[C@@H]1N[C@@H]1F.O: 74.0 ± 2.1, -5.5 ± 0.5